Computed reactant, transition state and product (gas phase, no zero-point energy; ±0.6 kcal/mol)

NC(=O)C1(F)CC[SiH2]C1 → N=C(O)C1(F)CC[SiH2]C1 ([1,3] hydrogen shift)

19
reactant, positions in Å
N -2.6 -1.4 -0.3
C -1.3 -1.4 -0.6
O -0.7 -2.3 -1.1
C -0.5 -0.2 -0.1
F -1.4 0.7 0.5
C 0.6 -0.6 1.0
C 1.4 0.7 1.3
Si 1.5 1.6 -0.4
C 0.2 0.6 -1.2
H -3.0 -0.6 0.1
H -3.2 -2.1 -0.6
H 0.1 -1.0 1.8
H 1.2 -1.4 0.5
H 0.9 1.3 2.0
H 2.4 0.4 1.7
H 2.8 1.4 -1.1
H 1.2 3.0 -0.3
H -0.6 1.1 -1.8
H 0.6 -0.2 -1.9

19
transition state, 48 kcal/mol above the reactant
N -2.7 -1.4 -0.3
C -1.4 -1.2 -0.5
O -0.9 -2.3 -1.0
C -0.5 -0.1 -0.0
F -1.3 0.8 0.6
C 0.5 -0.5 1.0
C 1.5 0.7 1.3
Si 1.6 1.6 -0.4
C 0.2 0.6 -1.2
H -3.3 -0.7 0.1
H -2.3 -2.5 -0.9
H 0.1 -0.9 1.9
H 1.1 -1.4 0.5
H 1.0 1.3 2.0
H 2.4 0.3 1.6
H 2.8 1.4 -1.1
H 1.3 3.0 -0.3
H -0.6 1.2 -1.8
H 0.6 -0.2 -1.9

19
product, 13 kcal/mol relative to the reactant
N -2.8 -1.2 -0.3
C -1.5 -1.2 -0.4
O -0.9 -2.2 -1.0
C -0.6 -0.1 -0.0
F -1.4 0.9 0.6
C 0.5 -0.6 1.0
C 1.4 0.6 1.3
Si 1.5 1.5 -0.4
C 0.1 0.6 -1.2
H -3.1 -0.4 0.2
H -1.5 -2.9 -1.2
H -0.0 -0.9 1.9
H 1.0 -1.4 0.5
H 1.0 1.3 2.0
H 2.4 0.3 1.6
H 2.8 1.4 -1.1
H 1.2 3.0 -0.3
H -0.6 1.2 -1.8
H 0.5 -0.2 -1.9

Bond lengths, start to saddle to product (Å; atoms in order): N1–H11 1.00, 1.33, 2.26; O3–H11 2.51, 1.32, 0.97